Isomers, calculated energies in kcal/mol (gas phase, no zero-point energy; best shapes found; machine-learned potential, ±0.6 kcal/mol)

CC(=O)[C@@H]1CC[C@H]([C@H]2CO2)CC1 < OCC=C1CCC(C2CO2)CC1 < C1O[C@H]1[C@@H]1CC[C@H]([C@H]2CO2)CC1
0.0, 17.4, 28.3

C=CC1=CCC(C)(Br)CC1 < C=C/C(=C/C)CCC(=C)Br < C=CC(C=C)CCC(=C)Br
0.0, 25.7, 33.2